Computed barriers and reaction energies (electronic energies, gas phase; reactants and products apart; ±0.8 kcal/mol)

CO[C:1](=O)[Br:2].SCC(Cl)C=[NH:3]>>CO[C:1](=O)/[N:3]=C\C(Cl)CS.[BrH:2]
broken C1–Br2, N3–H4; formed C1–N3, Br2–H4
barrier 18.5 kcal/mol, ΔE = -3.3 kcal/mol

CO[C:1](=O)[Br:2].N=CC(Cl)C[SH:3]>>CO[C:1](=O)[S:3]CC(Cl)C=N.[BrH:2]
broken C1–Br2, S3–H4; formed C1–S3, Br2–H4
barrier 23.1 kcal/mol, ΔE = -7.9 kcal/mol

CO[C:1](Br)=[O:2].N=CC(Cl)C[SH:3]>>CO[C@@:1](Br)([OH:2])[S:3]C[C@@H](Cl)C=N
broken S3–H4; formed C1–S3, O2–H4
barrier 45.1 kcal/mol, ΔE = 2.8 kcal/mol

CO[C:1](Br)=[O:2].N=CC(Cl)C[SH:3]>>CO[C@:1](Br)([OH:2])[S:3]C[C@@H](Cl)C=N
broken S3–H4; formed C1–S3, O2–H4
barrier 47.5 kcal/mol, ΔE = 1.9 kcal/mol

F[B:2](F)[F:3].N#CC[SiH2:1]Cl>>F[BH:2]F.N#CC[SiH:1](Cl)[F:3]
broken Si1–H4, B2–F3; formed Si1–F3, H4–B2
barrier 25.0 kcal/mol, ΔE = -2.5 kcal/mol

F[B:3](F)[F:4].N#CC[SiH2:1][Cl:2]>>F[B:3](F)[Cl:2].N#CC[SiH2:1][F:4]
broken Si1–Cl2, B3–F4; formed Si1–F4, Cl2–B3
barrier 27.4 kcal/mol, ΔE = 6.6 kcal/mol